Isomers, calculated energies in kcal/mol (electronic energies, gas phase; best shapes found; from a machine-learned potential)

C=COOC(C)=O  0.0
CC1(CC=O)OO1  8.0 ± 0.3
CC(=O)C/C=[O+]\[O-]  28.9 ± 0.3

C=C(/C=C/F)C(C)F  0.0
C[C@H](F)C1=C[C@@H](F)C1  7.0 ± 0.6
CC(F)=C=CC(C)F  12.9 ± 0.6
CC=C=CC(F)CF  15.1 ± 0.6

C/C(S)=C\C(C)CC=N  0.0
CC(=S)[C@H]1[C@H](C)C[C@H]1N  1.9 ± 0.6
C/C(S)=C1\[C@H](C)C[C@H]1N  3.9 ± 0.6
C=CCC(N)/C=C(\C)S  6.7 ± 0.6

CC1(C)NC1C=N  0.0
C=C1C[C@@H](N)[C@H]1N  4.4 ± 0.5
C[C@]12C[C@@H](N)[C@H]1N2  12.1 ± 0.5
CC1(CC=N)[CH-][NH2+]1  52.0 ± 0.5
C[C@]12[CH-][C@@H]([NH3+])[C@H]1N2  84.9 ± 0.6

C=CC1=CCCC1O  0.0
C1=C2CCOC2CC1  0.4 ± 0.3
C=C/C=C/CCC=O  8.6 ± 0.3
C=C/C(C=O)=C/CC  8.7 ± 0.3
C=C[C@]12CCC[C@H]1O2  10.6 ± 0.3
O[C@H]1CC[C@@H]2CC=C21  24.4 ± 0.3

C#C[C@]12C[C@@H](C)C=C1[C@H]2C  0.0
C#CC(=C)[C@H](C)C1=C[C@@H]1C  5.2 ± 0.4
C#C[C@@]1(C)[C@H](C)[C@@]12C=C2C  17.0 ± 0.4

C/C(Cl)=N\ON=O  0.0
CN([O-])C(Cl)=[N+]=O  7.0 ± 0.5
CC(Cl)(N=O)N=O  15.0 ± 0.5

N=C1CCCC1C(F)F  0.0
NC1=CCCC1C(F)F  1.7 ± 0.6
N=C=CCCCC(F)F  26.3 ± 0.6

C[C@@H]1CC[C@](C)(Br)OC1  0.0
CC[C@H]1CC[C@](C)(Br)O1  1.0 ± 0.6
CC[C@H]1C[C@H](Br)[C@H](C)O1  7.7 ± 0.6
C/C=C/CCC(C)(O)Br  14.2 ± 0.6

O=C(O)C/C=C/O  0.0
O=C=CCC(O)O  17.0 ± 0.3
C=CC(O)=C(O)O  22.4 ± 0.3
OC1=CCC1(O)O  31.3 ± 0.3
O[C@]12CC[C@@]1(O)O2  44.4 ± 0.3